Loss of methane: 6 computed examples (electronic energies, gas phase; products apart; closed-shell steps only)

(reaction energy; kJ/mol)
C[SiH](F)C(N)=C=N → C.N#C/C(N)=[SiH]/F: 127 ± 2
C[C@H](S)[C@@H]1COCCC1=O → C.O=C1CCOCC1C=S: 89 ± 3
C[Si](C)(C)N(N)P → C.C[Si]1(C)NN1P: 121 ± 2
CC(=O)[C@H](C)C[C@H](O)C(C)C → C.CC(=C=O)CC(O)C(C)C: 119 ± 2
C/N=C(/C)CC(C)(O)OC → C.C/N=C(/C)CC(=O)OC: -15 ± 3
CC1C=C(O)CC1 → C.OC1=CCC=C1: 73 ± 1